Calculated reactions (electronic energies, gas phase; relative to separate molecules; closed-shell steps only)

Reactions of N=C1CC=CO1
* N#CC/C=C\O, barrier 237 ± 2 kJ/mol
* N=C=CCC=O, barrier 277 ± 2 kJ/mol
* Nc1ccco1, barrier 308 ± 2 kJ/mol  ([1,3] hydrogen shift)
* N=C/C=C\C=O, barrier 314 ± 2 kJ/mol

---

Reactions of CCCCC(=S)C(O)NN
* CCCC/C(S)=C/O.N=N, barrier 132 ± 3 kJ/mol
* CCCCC(=S)C(=N)O.N, barrier 235 ± 3 kJ/mol  (loss of ammonia)
* CCCC[C]S.NNC=O, barrier 241 ± 3 kJ/mol
* CCCCC(=S)/C=N/N.O, barrier 252 ± 3 kJ/mol  (loss of water)
* CCCC[C@H]1SNN[C@H]1O, barrier 307 ± 3 kJ/mol

---

Reactions of C/N=C/C(=O)Br.C=CC(N)SN
* C=N[C@H](CC[C@H](N)SN)C(=O)Br, barrier 113 ± 4 kJ/mol  (addition)
* C=N[C@H](C(=O)Br)[C@H](C)[C@H](N)SN, barrier 126 ± 4 kJ/mol  (addition)
* C/N=C/C(O)(Br)C/C=C(\N)SN, barrier 143 ± 4 kJ/mol  (addition)

---

Reactions of C=C=C(C)N1CCCC1=S
* CC#CCSC1=NCCC1, barrier 154 ± 3 kJ/mol  ([3,3] sigmatropic shift)
* C=C/C(C)=[N+]1\CCC=C1[S-], barrier 275 ± 3 kJ/mol  ([1,5] hydrogen shift)